Computed barriers and reaction energies (gas phase, no zero-point energy; reactants and products apart; closed-shell steps only; machine-learned potential)

C[C@@H:1]1[CH2:2][C@H:3](C(=O)O)[O:4]1>>C[CH:1]=[O:4].O=C(O)[CH:3]=[CH2:2]
broken C1-C2, C3-O4
barrier 60.6 ± 2.0 kcal/mol, ΔE 4.0 ± 0.3 kcal/mol

ClC(C(Cl)=[O:3])=[CH2:2].F[C@@H]1C[C@H]([CH3:1])O1>>F[C@@H]1C[C@H]([CH2:1][CH2:2]/C(Cl)=C(/Cl)[OH:3])O1
broken C1-H4; formed C1-C2, H4-O3
barrier 58.2 ± 0.8 kcal/mol, ΔE -7.0 ± 0.8 kcal/mol

C[C@H]1O[C@@H](F)[CH2:1]1.ClC(C(Cl)=[O:3])=[CH2:2]>>C[C@H]1O[C@@H](F)[C@H:1]1[CH2:2]/C(Cl)=C(/Cl)[OH:3]
broken C1-H4; formed C1-C2, H4-O3
barrier 59.1 ± 0.8 kcal/mol, ΔE -9.7 ± 0.8 kcal/mol

F[C@H]1C[C@@H]([CH3:1])O1.O=C(Cl)[C:3](Cl)=[CH2:2]>>O=C(Cl)[C@@H:3](Cl)[CH2:2][CH2:1][C@@H]1C[C@H](F)O1
broken C1-H4; formed C1-C2, H4-C3
barrier 82.5 ± 0.8 kcal/mol, ΔE -24.1 ± 0.8 kcal/mol

C=C[C@@]1(C#N)OC[C@@H]2[C@@H:1]([NH2:2])[C@@H:3]21>>C=C[C@@]1(C#N)OC[C@H]([CH:1]=[NH:2])[CH2:3]1
broken C1-C3, N2-H4; formed C3-H4
barrier 61.9 ± 0.8 kcal/mol, ΔE -9.2 ± 0.8 kcal/mol

C=C[C@:1]1(C#[N:2])[C@H]2[C@H](N)[C@H]2[CH2:4][O:3]1>>C=C[C:1](=C=[NH:2])[C@H]1[C@H](N)[C@H]1[CH:4]=[O:3]
broken C1-O3, C4-H5; formed N2-H5
barrier 77.2 ± 2.2 kcal/mol, ΔE 16.9 ± 0.8 kcal/mol

N[C@@H]1[C@H]2CO[C@:3](C#[N:4])([CH:2]=[CH2:1])[C@@H]12>>N[C@@H]1[C@H]2CO[C:3](=C=[NH:4])[C@@H]12.[CH:1]#[CH:2]
broken C1-H5, C2-C3; formed N4-H5
barrier 86.4 ± 0.8 kcal/mol, ΔE 68.7 ± 0.8 kcal/mol

C=C[C@@]1(C#N)OC[C@@H:1]2[C@@H:2](N)[C@H:3]12>>C=CC1(C#N)OC[CH2:1][C:2](N)=[CH:3]1
broken C1-C3, C2-H4; formed C1-H4
barrier 97.8 ± 0.8 kcal/mol, ΔE -13.4 ± 0.8 kcal/mol

C/[C:1](F)=[CH:2]\Br.C[C:3]#CC(Br)=[O:4]>>C[C@@:1]1(F)[C@@H:2](Br)[C:3](C)=C=C(Br)[O:4]1
formed C1-O4, C2-C3
barrier 33.5 ± 0.8 kcal/mol, ΔE -2.9 ± 0.8 kcal/mol

CO/C(C=[C:1]=N[OH:2])=C(\C)Br>>COC(/C=[CH:1]/N=[O:2])=C(\C)Br
broken O2-H3; formed C1-H3
barrier 62.4 ± 0.7 kcal/mol, ΔE -3.4 ± 0.7 kcal/mol

C/[C:3](Br)=C(/C=C=NO)[O:2][CH3:1]>>C[C:3](Br)(C(C=C=NO)=[O:2])[CH3:1]
broken C1-O2; formed C1-C3
barrier 75.6 ± 0.7 kcal/mol, ΔE -24.4 ± 0.7 kcal/mol

CC([S+]=[C:2]=N[CH3:1])=[O:3]>>C/C(=[S+]/[C:2]1=N[CH2:1]1)[OH:3]
broken C1-H4; formed C1-C2, H4-O3
barrier 59.9 ± 0.6 kcal/mol, ΔE 36.7 ± 0.6 kcal/mol

CN=C=[S+]C([CH3:1])=[O:2]>>CN=C=[S+]C(=[CH2:1])[OH:2]
broken C1-H3; formed O2-H3
barrier 79.5 ± 0.5 kcal/mol, ΔE 19.0 ± 0.5 kcal/mol

C[C@H]1CS[C@H:1]2[NH:2][C@@:3]12C>>C[C@H]1CS[C:1](=[NH:2])[C@H:3]1C
broken C1-H4, N2-C3; formed C3-H4
barrier 61.7 ± 2.1 kcal/mol, ΔE -20.5 ± 0.6 kcal/mol

C[C@H]1CS[C@H]2[NH:1][C@@:2]12[CH3:3]>>C[C@H]1CS[C@@H]([NH2:1])[C:2]1=[CH2:3]
broken N1-C2, C3-H4; formed N1-H4
barrier 65.4 ± 0.6 kcal/mol, ΔE -8.4 ± 0.6 kcal/mol

C[C@H]1CS[C@H:1]2[NH:2][C@@:3]12C>>C[C@H]1CS[CH:1]=[N:2][C@@H:3]1C
broken C1-C3, N2-H4; formed C3-H4
barrier 66.0 ± 0.6 kcal/mol, ΔE -12.8 ± 0.6 kcal/mol

C[C@H]1CS[C@H:1]2[NH:2][C@@:3]12C>>CC1CS[CH2:1][N:2]=[C:3]1C
broken C1-C3, N2-H4; formed C1-H4
barrier 67.6 ± 0.6 kcal/mol, ΔE -10.4 ± 0.6 kcal/mol

C[C@H]1C[S:1][C@@H:2]2[C@@]1(C)[NH:3]2>>C[C@@H](C[SH:1])[C@@]1(C)[CH:2]=[N:3]1
broken S1-C2, N3-H4; formed S1-H4
barrier 70.9 ± 0.6 kcal/mol, ΔE 28.6 ± 0.6 kcal/mol

C[C@@H]1[C@@]2(C)[C@@H:3]([S:2][CH2:1]1)[NH:4]2>>C[C@@H]1[C@@](C)([CH:3]=[S:2])[NH:4][CH2:1]1
broken C1-S2, C3-N4; formed C1-N4
barrier 83.4 ± 2.1 kcal/mol, ΔE 15.1 ± 0.6 kcal/mol

C1NO[CH:2]([CH2:3][SH:4])C1=[CH2:1]>>C1NO[CH:2]=C1[CH3:1].[CH2:3]=[S:4]
broken C2-C3, S4-H5; formed C1-H5
barrier 42.4 ± 0.6 kcal/mol, ΔE 25.9 ± 0.6 kcal/mol

C1NOC(C[SH:3])[C:2]1=[CH2:1]>>C1NO[C@@H]2C[S:3][C@:2]12[CH3:1]
broken S3-H4; formed C1-H4, C2-S3
barrier 52.6 ± 2.1 kcal/mol, ΔE -8.7 ± 0.6 kcal/mol

C=C1C[NH:1]O[CH:2]1CS>>C=C1C[NH2+:1]O[C-:2]1CS
broken C2-H3; formed N1-H3
barrier 71.5 ± 0.6 kcal/mol, ΔE 62.3 ± 0.6 kcal/mol

SCC1O[NH:3]C[C:2]1=[CH2:1]>>SC[C@H]1O[N:3]2C[C@@:2]12[CH3:1]
broken N3-H4; formed C1-H4, C2-N3
barrier 92.6 ± 0.6 kcal/mol, ΔE 21.8 ± 0.6 kcal/mol

CCC(C)[CH:3]=[CH2:2].O[C@@]1(Br)C[C@@H]1[OH:1]>>CC[C@H](C)[CH2:3][CH2:2][O:1][C@H]1C[C@@]1(O)Br
broken O1-H4; formed O1-C2, H4-C3
barrier 57.8 ± 0.8 kcal/mol, ΔE -14.3 ± 0.8 kcal/mol

CC[C@@H](C)[C@@H]([NH2:1])[SiH2:2]OC>>CC[C@@H](C)[C@@H]([NH3+:1])[SiH-:2]OC
broken Si2-H3; formed N1-H3
barrier 59.5 ± 0.6 kcal/mol, ΔE 44.6 ± 0.6 kcal/mol

CC[C@@H:1](C)[C@H:2]([SiH2]OC)[NH2:3]>>CC/[C:1](C)=[CH:2]/[SiH2]OC.[NH3:3]
broken C1-H4, C2-N3; formed N3-H4
barrier 74.7 ± 0.7 kcal/mol, ΔE 8.3 ± 0.6 kcal/mol

CC[C@@H](C)[C@@H](N)[SiH2:1][O:2][CH3:3]>>CC[C@@H](C)[C@@H](N)[SiH3:1].[O:2]=[CH2:3]
broken Si1-O2, C3-H4; formed Si1-H4
barrier 78.8 ± 0.7 kcal/mol, ΔE 48.8 ± 0.6 kcal/mol

CC[C@@H](C)[C@@H](N)[SiH2:1][O:2][CH3:3]>>CC[C@@H](C)[C@@H](N)[SiH:1]=[O:2].[CH4:3]
broken Si1-H4, O2-C3; formed C3-H4
barrier 88.3 ± 0.7 kcal/mol, ΔE 15.2 ± 0.6 kcal/mol

CC[C@@H:1]([CH3:2])[C@@H:3](N)[SiH2]OC>>CC[CH2:1][C:3](N)([SiH2]OC)[CH3:2]
broken C1-C2, C3-H4; formed C1-H4, C2-C3
barrier 122.2 ± 0.7 kcal/mol, ΔE -1.2 ± 0.6 kcal/mol

CC1[B:1](C)[N:2]1[CH3:3]>>CC([BH:1]C)[N:2]=[CH2:3]
broken B1-N2, C3-H4; formed B1-H4
barrier 32.5 ± 0.4 kcal/mol, ΔE 14.8 ± 0.4 kcal/mol

CB1[CH:1]([CH3:2])[N:3]1C>>CB([CH:1]=[CH2:2])[NH:3]C
broken C1-N3, C2-H4; formed N3-H4
barrier 46.4 ± 0.5 kcal/mol, ΔE -29.0 ± 0.4 kcal/mol

CN1[B:1](C)[CH:2]1C>>C[N+]1=[C:2](C)[BH-:1]1C
broken C2-H3; formed B1-H3
barrier 47.5 ± 0.4 kcal/mol, ΔE 13.2 ± 0.4 kcal/mol

CN1[B:1](C)[CH:2]1[CH3:3]>>C[N+]1=[CH:2][B-:1]1(C)[CH3:3]
broken C2-C3; formed B1-C3
barrier 56.0 ± 0.4 kcal/mol, ΔE 11.6 ± 0.4 kcal/mol

C[B:1]1[CH:2](C)[N:3]1[CH3:4]>>C[B:1](/[N:3]=[CH:2]/C)[CH3:4]
broken B1-C2, N3-C4; formed B1-C4
barrier 76.2 ± 2.0 kcal/mol, ΔE -28.0 ± 0.4 kcal/mol

O=[C:1]1C(CC2=CC2)=C[O:2]1>>O=[C:1]=C(C=[O:2])CC1=CC1
broken C1-O2
barrier 3.8 ± 0.4 kcal/mol, ΔE -15.6 ± 0.4 kcal/mol

O=C1O[CH:1]=[C:2]1C[C:3]1=C[CH2:4]1>>O=C1O[CH2:1][C:2]12C[C:3]21C=[CH:4]1
broken C4-H5; formed C1-H5, C2-C3
barrier 41.4 ± 0.4 kcal/mol, ΔE 0.9 ± 0.4 kcal/mol

O=[C:1]1[O:2][CH:3]=[C:4]1CC1=CC1>>C1=C(C[C:4]#[CH:3])C1.O=[C:1]=[O:2]
broken C1-C4, O2-C3
barrier 42.9 ± 0.4 kcal/mol, ΔE -15.1 ± 0.4 kcal/mol

C1=C(CC2=[CH:3][CH2:4]2)[C:2](=[O:1])O1>>C1=C2CC3=[CH:4][C@@H:3]3[C@@:2]2([OH:1])O1
broken C4-H5; formed O1-H5, C2-C3
barrier 79.0 ± 0.5 kcal/mol, ΔE 25.8 ± 0.4 kcal/mol